Easiest reactions found, calculated (electronic energies, gas phase; products apart; closed-shell steps only; from a machine-learned potential)

From C/C=C/C(=O)C(=O)C(C)N
* C=C/C=C(\O)C(=O)C(C)N, activation energy 66.2 ± 0.7 kcal/mol   reaction energy 2.9 ± 0.7 kcal/mol  ([1,5] hydrogen shift)
From NCC[C@H]1N[C@@H]1O
* NCCC(N)C=O, activation energy 42.1 ± 0.5 kcal/mol   reaction energy -18.2 ± 0.5 kcal/mol
* NCCC1C=N1.O, activation energy 68.3 ± 0.5 kcal/mol   reaction energy 24.4 ± 0.5 kcal/mol  (loss of water)
* NC/C=C/C(N)O, activation energy 72.3 ± 0.5 kcal/mol   reaction energy -11.0 ± 0.5 kcal/mol
* C=C[C@H]1N[C@@H]1O.N, activation energy 73.3 ± 0.5 kcal/mol   reaction energy 15.4 ± 0.5 kcal/mol  (loss of ammonia)
From C=C/C(C)=C(\CCl)SC
* C/C=C(C)\C(=C\Cl)SC, activation energy 40.1 ± 0.6 kcal/mol   reaction energy -1.2 ± 0.6 kcal/mol  ([1,5] hydrogen shift)
* CSC1(CCl)CC=C1C, activation energy 40.4 ± 0.6 kcal/mol   reaction energy 5.3 ± 0.6 kcal/mol  (ring closure (ring of 4))
* C=C(SC)/C(C)=C\CCl, activation energy 45.7 ± 0.8 kcal/mol   reaction energy -1.3 ± 0.6 kcal/mol  ([1,5] shift of a group)
* C=C=C(C)C(=C)SC.Cl, activation energy 51.5 ± 0.6 kcal/mol   reaction energy 28.7 ± 0.6 kcal/mol  (loss of hydrogen chloride)
* C.C=CC(=C)C(=S)CCl, activation energy 67.9 ± 2.1 kcal/mol   reaction energy 19.7 ± 0.6 kcal/mol  (loss of methane)
* C=[S+][C-](CCl)/C(C)=C/C, activation energy 87.5 ± 0.6 kcal/mol   reaction energy 28.0 ± 0.6 kcal/mol  ([1,6] hydrogen shift)